Isomers by computed energy, kcal/mol (electronic energies, gas phase; best shapes found; ±0.7 kcal/mol)

CO/C(C)=C/C(=O)F  0.0
C=C(CC(=O)F)OC  6.7
COC1=COC(F)C1  22.7
C=C(OC)C(=O)CF  25.7
C=C(OC)C(F)C=O  30.0
C=C(OC)[C@@H]1O[C@H]1F  43.0

CC(C=O)c1ccc(C#N)cc1  0.0
C/C(=C/O)c1ccc(C#N)cc1  4.6
C[C@]1(C=O)[C@@H]2C=C(C#N)C=C[C@@H]21  30.6
C[C@@H]1C(=O)[C@]12C=C[C@H](C#N)C=C2  55.6

CN1CC(O)NCN1CO  0.0
CNN1CNC(O)COC1  2.8
CNN(C/N=C/O)COC  12.7
CNN(CN)COCC=O  13.2

CC1=C(O)C(C)(C)NC1C  0.0
CC(C)=NC(C)/C(C)=C/O  14.0
CC(=C=O)C(C)NC(C)C  16.0
CC1=C(O)C(C)(C)[NH2+][C-]1C  53.8